Easiest reactions found, calculated (gas phase, electronic energies; reactants and products apart; closed-shell steps only)

# C=CC(O)(Cl)Br.CC1CSC1=S

| product | barrier (kcal/mol) | reaction energy (kcal/mol) | kind |
|---|---|---|---|
| CC1=C(SCCC(O)(Cl)Br)SC1 | 28.2 ± 0.8 | -15.5 ± 0.9 | addition |

# C#C/C(Cl)=C(/C)S

| product | barrier (kcal/mol) | reaction energy (kcal/mol) | kind |
|---|---|---|---|
| C=C=C(Cl)C(C)=S | 31.3 ± 0.5 | -1.7 ± 0.5 | [1,5] hydrogen shift |

# N=C[C@]1(N)CN[C@@H]1F

| product | barrier (kcal/mol) | reaction energy (kcal/mol) | kind |
|---|---|---|---|
| C=[NH+]C(F)/C(N)=C/[NH-] | 41.0 ± 2.1 | 32.7 ± 2.1 | ring opening |
| F.N=CC1(N)C=NC1 | 45.2 ± 0.6 | 16.6 ± 0.6 | loss of hydrogen fluoride |
| C=NC(F)/C(N)=C\N | 48.1 ± 0.6 | -0.7 ± 0.6 |  |
| N[C@@H]1N[C@]12CN[C@@H]2F | 58.3 ± 0.6 | 16.5 ± 0.6 |  |
| N=CC(=N)CN[C]F.[H][H] | 87.4 ± 0.6 | 47.8 ± 0.6 | loss of hydrogen |

# CC[C@H]1CC[C@]1(C)N

| product | barrier (kcal/mol) | reaction energy (kcal/mol) | kind |
|---|---|---|---|
| C=C(C)N.C=CCC | 63.6 ± 2.1 | 18.3 ± 0.6 | retro-[2+2] cycloaddition |
| CCC1=C(C)CC1.N | 75.7 ± 0.6 | 17.6 ± 0.6 | loss of ammonia |
| CCC1CC=C1C.N | 76.4 ± 0.6 | 19.6 ± 0.6 | loss of ammonia |
| C=C1CCC1CC.N | 77.4 ± 0.6 | 19.9 ± 0.6 | loss of ammonia |
| CCC(CC)C(C)=N | 85.9 ± 0.6 | -8.5 ± 0.6 |  |
| C.CCC1CCC1=N | 88.2 ± 2.1 | 15.8 ± 0.6 | loss of methane |

# C/C=C(/F)C(=S)C(C)=O

| product | barrier (kcal/mol) | reaction energy (kcal/mol) | kind |
|---|---|---|---|
| C=C([O-])C(=[SH+])/C(F)=C\C | 51.0 ± 2.1 | 40.4 ± 2.1 | [1,4] hydrogen shift |
| CC(=O)C1=C(F)CCS1 | 58.3 ± 0.7 | -18.4 ± 0.6 |  |

# C[C@H]1C[C@H](C)OC(=S)O1

| product | barrier (kcal/mol) | reaction energy (kcal/mol) | kind |
|---|---|---|---|
| C=CCC(C)OC(=O)S | 45.8 ± 0.7 | -1.6 ± 0.7 |  |
| C/C=C/C(C)OC(=O)S | 56.3 ± 0.7 | -3.4 ± 0.6 |  |
| C=CCC(C)OC(O)=S | 58.4 ± 0.6 | 4.1 ± 0.6 |  |
| C/C=C\C(C)OC(=O)S | 60.7 ± 0.7 | -1.7 ± 0.7 |  |
| CC(=O)CC(C)OC=S | 72.9 ± 0.6 | 2.5 ± 0.6 |  |
| CC(=S)OC(C)CC=O | 96.4 ± 0.6 | 3.6 ± 0.7 |  |

# O=CC(=O)CO.[SiH3]C1=CCO1

| product | barrier (kcal/mol) | reaction energy (kcal/mol) | kind |
|---|---|---|---|
| O=C(CO)[C@H](O)[C@@H]1COC1=[SiH2] | 26.1 ± 0.8 | -5.9 ± 0.8 | addition |
| O=C(CO)[C@H](O)[C@]1([SiH3])C=CO1 | 27.8 ± 0.8 | -22.5 ± 0.8 | addition |

# C=C1C=CC1(O)O

| product | barrier (kcal/mol) | reaction energy (kcal/mol) | kind |
|---|---|---|---|
| C=C=CC=C(O)O | 38.7 ± 0.3 | -4.0 ± 0.3 | ring opening |
| C=C1C=CC1=O.O | 44.2 ± 0.3 | 2.1 ± 0.3 | loss of water |
| C=CC(=C)C(=O)O | 51.5 ± 0.3 | -36.4 ± 0.3 |  |
| C=C1C[C@H]2O[C@@]12O | 79.3 ± 0.3 | 15.3 ± 0.3 |  |
| OCC1=CC=C1O | 84.5 ± 0.3 | 37.6 ± 0.3 | [1,5] shift of a group |

# FCC1C[SiH2]C=N1

| product | barrier (kcal/mol) | reaction energy (kcal/mol) | kind |
|---|---|---|---|
| C=C1C[SiH2]C=N1.F | 62.1 ± 0.5 | 8.3 ± 0.5 | loss of hydrogen fluoride |
| FCC1C[SiH2][C]N1 | 79.2 ± 0.5 | 34.6 ± 0.5 | [1,2] hydrogen shift |
| C1=NC=[SiH]C1.CF | 86.0 ± 0.5 | 44.7 ± 0.5 | loss of fluoromethane |
| FCC1C[SiH]=CN1 | 110.4 ± 2.1 | 22.8 ± 0.5 | [1,3] hydrogen shift |

# C/N=N\C=N/O

| product | barrier (kcal/mol) | reaction energy (kcal/mol) | kind |
|---|---|---|---|
| CN/N=C\N=O | 38.0 ± 0.4 | 2.5 ± 0.4 | [1,5] hydrogen shift |
| C=N/N=C\NO | 48.8 ± 0.4 | -9.2 ± 0.4 | [1,5] hydrogen shift |
| C=[N+]=[N-].[CH]NO | 66.3 ± 0.4 | 50.1 ± 0.4 |  |
| C/N=N/[C]NO | 66.8 ± 0.4 | 24.3 ± 0.4 | [1,2] hydrogen shift |
| C/N=N\[C]NO | 70.0 ± 0.4 | 24.2 ± 0.4 | [1,2] hydrogen shift |

# N/C(O)=C/C1=CC(O)CCO1

| product | barrier (kcal/mol) | reaction energy (kcal/mol) | kind |
|---|---|---|---|
| NC(=O)/C=C1\CC(O)CCO1 | 16.4 ± 0.8 | -14.8 ± 0.8 | [1,5] hydrogen shift |
| N.O=C=CC1=CC(O)CCO1 | 43.1 ± 0.8 | 19.5 ± 0.8 | loss of ammonia |
| N=C(O)CC1=CC(O)CCO1 | 64.1 ± 0.8 | -2.4 ± 0.8 | [1,3] hydrogen shift |
| [NH2+]=C(O)/C=C1\CC([O-])CCO1 | 65.6 ± 0.8 | 55.3 ± 0.8 | [1,3] hydrogen shift |
| CCOC(/C=C(/N)O)=C\C=O | 98.5 ± 0.8 | 8.2 ± 0.8 |  |

# C=CSCN(C)CCC

| product | barrier (kcal/mol) | reaction energy (kcal/mol) | kind |
|---|---|---|---|
| C=CC.C=CSCNC | 74.4 ± 0.6 | 19.6 ± 0.6 | loss of propene |